Loss of isocyanic acid, calculated reaction energy (electronic energies, gas phase; products apart; closed-shell steps only)

(reaction energy; kJ/mol)
- NC(=O)COCOCO → COCOCO.N=C=O: 66 ± 3
- NC(=O)/C=C/C(C=O)CF → C=CC(C=O)CF.N=C=O: 70 ± 3
- COc1ccc(C(C=O)/C=C/C(N)=O)cc1 → C=CC(C=O)c1ccc(OC)cc1.N=C=O: 74 ± 5
- C=CC(C=O)C(N)=O → C=C/C=C\O.N=C=O: 80 ± 2
- CC(=O)C/C=C/C(C=O)C(N)=O → CC(=O)C/C=C/C=C/O.N=C=O: 99 ± 4
- CC/C=C\C(C=O)C(N)=O → CCC/C=C/C=O.N=C=O: 50 ± 3
- CC(C)/C=C/C(C=O)C(N)=O → CC(C)/C=C/C=C/O.N=C=O: 82 ± 3
- NC(=O)/C=C\CC=O → C=CCC=O.N=C=O: 77 ± 2
- CP(C)/C=C/C(C=O)C(N)=O → CP(C)/C=C/C=C\O.N=C=O: 78 ± 3
- NC(=O)C1CP1 → C1CP1.N=C=O: 82 ± 2
- NC(=O)C(C=O)/C=C/CF → N=C=O.O=C/C=C/CCF: 45 ± 3
- CS(=O)C(C=O)/C=C/C(N)=O → C=CC(C=O)S(C)=O.N=C=O: 77 ± 3